Isomers by computed energy, kJ/mol (gas phase, electronic energies; best shapes found; machine-learned potential, ±2 kJ/mol)

isomer,energy
C/N=C(\Br)[SiH2]C,0
CN[C]C[SiH2]Br,42
CNC1(Br)C[SiH2]1,117
CN[C@H]1[SiH2][C@H]1Br,158

isomer,energy
CC#CC(C)=C=CCl,0
C#CC(C)=C=C(C)Cl,4
C#CC(C)(Cl)C#CC,29
C=C=C1C(=C)C1(C)Cl,60

isomer,energy
C/[O+]=C1\[BH2-]SC(SC)C1,0
BS[C@]1(SC)C[C@H]1OC,31
COC12[BH2-][SH+]C1(SC)C2,117
COC12[BH2-]SC1([SH+]C)C2,219
C/[O+]=C1/[BH2-][SH+][C-](SC)C1,219

isomer,energy
CCCC(C)C(=N)[SiH3],0
CCC[C@H](C)[C@@H]1N[SiH2]1,14
CCCC(C)C(N)=[SiH2],78